Easiest reactions found, calculated (gas phase, electronic energies; products apart; closed-shell steps only; from a machine-learned potential, ±0.7 kcal/mol)

Reactions of COCOCN1CCCO1

| product | reaction energy (kcal/mol) | barrier (kcal/mol) | kind |
|---|---|---|---|
| COC[O+]1CCCN1C[O-] | +59.0 | 69.0 | [1,4] shift of a group |
| C=O.COCN1CCCO1 | +15.2 | 79.8 | loss of formaldehyde |